Lowest calculated barriers found (gas phase, no zero-point energy; relative to separate molecules; products apart, ions in contact; from a machine-learned potential)

**F.[SiH3]c1ccc[nH]1**
* F[SiH2]c1ccc[nH]1.[H][H], barrier 26.7 ± 0.5 kcal/mol, reaction energy -28.5 ± 0.5 kcal/mol
* F[SiH3].c1cc[nH]c1, barrier 28.7 ± 0.5 kcal/mol, reaction energy -28.8 ± 0.5 kcal/mol
* FC1CC=C([SiH3])N1, barrier 44.5 ± 0.5 kcal/mol, reaction energy 6.0 ± 0.5 kcal/mol  (addition)
* FC1C=C([SiH3])NC1, barrier 51.2 ± 0.5 kcal/mol, reaction energy 12.8 ± 0.5 kcal/mol  (addition)

**C/C=C\C=O.O=NS**
* C/C=C\C(O)ON=S, barrier 11.3 ± 0.6 kcal/mol, reaction energy -7.1 ± 0.6 kcal/mol  (addition)
* CC/C=C\[O-].O=[N+]=S, barrier 34.0 ± 0.6 kcal/mol, reaction energy 23.7 ± 2.1 kcal/mol  (hydrogen transfer between molecules)
* C=CC(C=O)ONS, barrier 34.7 ± 0.6 kcal/mol, reaction energy -0.6 ± 0.6 kcal/mol  (addition)
* CC(C=C=O)ONS, barrier 39.4 ± 0.7 kcal/mol, reaction energy -9.3 ± 0.6 kcal/mol  (addition)